Isomers by computed energy, kcal/mol (gas phase, electronic energies; best shapes found; from a machine-learned potential, ±0.5 kcal/mol)

| isomer | energy |
|---|---|
| C=P(F)(CO)C(C)O | 0.0 |
| C=P(O)(CF)C(C)O | 8.4 |
| CC(O)P(CO)CF | 9.9 |
| CC=P(O)(CO)CF | 14.6 |

---

| isomer | energy |
|---|---|
| O=C(F)CBCl | 0.0 |
| FC1OCB1Cl | 38.3 |
| FC1(BCl)CO1 | 41.6 |
| FC1=[O+]C[BH-]1Cl | 43.2 |

---

| isomer | energy |
|---|---|
| CNCC(=O)CCl | 0.0 |
| CNCC(Cl)C=O | 2.5 |
| CNCC1(Cl)CO1 | 22.4 |

---

| isomer | energy |
|---|---|
| N[C@H]1N=C[C@@H](Br)C[C@@H]1F | 0.0 |
| N=C[C@@H](F)C[C@H](Br)C=N | 15.8 |
| [NH3+][C@H]1N=C[C@@H](Br)C[C-]1F | 66.9 |